[4+2] cycloaddition, calculated reaction energy and barrier (gas phase, electronic energies; relative to separate molecules; ±0.7 kcal/mol)

(reaction energy, barrier; kcal/mol)
C=P.N=CC=O>>C1=COCPN1  -32  17
CC1=C(N)C1.N#C/N=C/CCl>>C[C@@]12C[C@]1(N)[C@@H](CCl)N=C=N2  -23  19
C=CC(=C)C.CP(C)C=N>>CC1=CCC(P(C)C)NC1  -33  22
C=N.c1ccoc1>>C1=C[C@H]2CN[C@@H]1O2  -5  23
CC#C/C=N/Br.CN=C=CBr>>CC1=C=CN(Br)/C(=C/Br)N1C  -12  25
C=C(C)C=N.C=C/C=C/OC>>CO[C@@H]1C=CC[C@](C)(C=N)C1  -34  25
C=CC(=C)C.N=CCO>>CC1=CCNC(CO)C1  -33  27
C=C/C=C/OC.C=N>>COC1C=CCNC1  -30  29
N=CF.c1ccoc1>>F[C@@H]1N[C@@H]2C=C[C@H]1O2  +1  30
C=CC(=C)C.CSC=N>>CSC1CC=C(C)CN1  -29  31
C=CN(C)C.N=Cc1ccc(Cl)cc1>>CN(C)[C@@H]1C[C@@H]2C=C(Cl)C=CC2=CN1  -6  33
C=CC(=C)OC.N=CF>>COC1=CCC(F)NC1  -32  33
C=C(C)C=N.C=COC>>COC1CNC=C(C)C1  -32  35
CC#CC=N.Nc1ccccc1>>CC#C[C@@H]1N[C@]2(N)C=C[C@H]1C=C2  +16  35
C1=CCC=C1.N=Cc1ccc(N)cc1>>N=CC1=C[C@@H]2[C@H]3C=C[C@H](C3)[C@]2(N)C=C1  +8  36
N=CC(N)=O.c1cc[nH]c1>>N=C[C@@]1(N)O[C@H]2C=C[C@@H]1N2  +29  39
CC(=O)OC=N.c1ccncc1>>CC(=O)O[C@@H]1N[C@H]2C=C[C@@H]1C=N2  +9  41
N=Cc1ccncc1.c1cc[nH]c1>>C1=CC2=CN[C@@H]3C=CN[C@@H]3[C@H]2C=N1  +14  42
CC#CC=N.c1ccoc1>>CC1=C=CN[C@@H]2OC=C[C@H]12  +3  43
C#N.N=COc1ccccc1>>N=CO[C@]12C=C[C@H](C=C1)C=N2  +21  44
N=Cc1ccco1.c1c[nH]cn1>>C1=C[C@@H]2C(=CN[C@@H]3N=CN[C@H]23)O1  +2  44
N=CCF.c1ccncc1>>FCC1NC2C=CN1C=C2  +25  45
C#N.N=Cc1cccs1>>N=C[C@@]12C=C[C@@H](N=C1)S2  +24  45
N=CN.Nc1ccccc1>>NC1=C[C@@H]2C=C[C@H]1N[C@H]2N  +23  50
N=Cc1ccc(F)cc1.O=CO>>O[C@@H]1NC=C2C=CC(F)=C[C@@H]2O1  +22  54